Calculated reaction energies (gas phase, no zero-point energy; ±0.6 kcal/mol)

C[C@@H]1C[C@@]1(Br)C(=O)Cl

| product | reaction energy (kcal/mol) |
|---|---|
| C=CC/C(Br)=C(\O)Cl | 13.8 |
| C=C(C)/C(Br)=C(\O)Cl | 9.8 |
| CC(Cl)CC(Br)=C=O | 5.0 |